Calculated relative energies of isomers, kcal/mol (electronic energies, gas phase; best shapes found; machine-learned potential, ±0.6 kcal/mol)

CNC(N)(C=O)CN  0
CN[C@@]1(CN)N[C@H]1O  17
CNC([NH3+])([C-]=O)CN  54